[R]CC=O with hydroxylamine (addition): calculated barriers against R (gas phase, no zero-point energy; relative to separate molecules; lowest routes found; machine-learned potential, ±0.02 eV)

R = cyclopropyl: NO.O=CCC1CC1 → NOC(O)CC1CC1

| R | barrier relative to R = H (eV) | reaction energy (eV) |
|---|---|---|
| fluoro | -0.11 | -0.74 |
| trifluoromethoxy | -0.01 | -0.77 |
| cyclopropyl | -0.01 | -0.71 |
| fluoromethyl | -0.01 | -0.74 |
| H | 0.00 | -0.69 |
| tert-butyl | 0.01 | -0.64 |
| trifluoromethyl | 0.03 | -0.75 |
(R = H: 1.47 eV)